Easiest reactions found, calculated (gas phase, no zero-point energy; products apart, ions in contact; ±0.6 kcal/mol)

reaction, reaction energy, barrier (kcal/mol)
CC1=C=C(Br)CC(Br)O1 >> C=C(Br)C#CC.O=CBr  0.6  30.7
CC1=C=C(Br)CC(Br)O1 >> Cc1cc(Br)cc[o+]1.[Br-]  -20.1  39.2
CC1=C=C(Br)CC(Br)O1 >> CC#CC(Br)CC(=O)Br  -28.5  57.2
CCNOC(=N)Cl >> CC=N.NC(=O)Cl  -40.6  36.9
CCNOC(=N)Cl >> CC(N)NC(=O)Cl  -58.5  54.5
CCNOC(=N)Cl >> CC=N.N=C(O)Cl  -23.9  57.0
CCNOC(=N)Cl >> C=NC.NC(=O)Cl  -31.1  66.3